Easiest reactions found, calculated (gas phase, electronic energies; products apart; closed-shell steps only)

C=C=C(C#CO)CO
- CC1=C(CO)C1=C=O: activation energy 42.5 ± 0.4 kcal/mol   energy change -0.6 ± 0.3 kcal/mol
- C=C=C=C=CO.C=O: activation energy 46.8 ± 0.3 kcal/mol   energy change +15.5 ± 0.4 kcal/mol  (loss of formaldehyde)
- C#CC(=C=CO)CO: activation energy 58.8 ± 0.3 kcal/mol   energy change -6.6 ± 0.3 kcal/mol  ([1,5] hydrogen shift)
- C=C=C(C=C=O)CO: activation energy 59.6 ± 0.3 kcal/mol   energy change -30.8 ± 0.3 kcal/mol
- C=CC1(C#CO)CO1: activation energy 66.9 ± 2.0 kcal/mol   energy change +0.4 ± 0.3 kcal/mol
- CC1=C(C#CO)CO1: activation energy 75.3 ± 0.4 kcal/mol   energy change -7.8 ± 0.3 kcal/mol


NC#CCCCl
- C=CC#CN.Cl: activation energy 60.9 ± 0.4 kcal/mol   energy change +16.8 ± 0.4 kcal/mol  (loss of hydrogen chloride)
- Cl.N=C=C1CC1: activation energy 63.7 ± 0.5 kcal/mol   energy change +23.7 ± 0.4 kcal/mol  (loss of hydrogen chloride)
- N=C=CCCCl: activation energy 74.2 ± 0.4 kcal/mol   energy change -10.8 ± 0.4 kcal/mol
- C=C=C(N)CCl: activation energy 78.4 ± 2.0 kcal/mol   energy change -3.1 ± 0.4 kcal/mol  ([1,3] shift of a group)
- NC=C=CCCl: activation energy 88.0 ± 0.4 kcal/mol   energy change -0.7 ± 0.4 kcal/mol  ([1,3] hydrogen shift)
- N=C=C=CCCl.[H][H]: activation energy 89.2 ± 0.4 kcal/mol   energy change +38.8 ± 0.4 kcal/mol  (loss of hydrogen)